Computed reactions and barriers (gas phase, electronic energies; relative to separate molecules; products apart, ions in contact; closed-shell steps only)

C=C/C(=C/[CH:2](N)[SH:3])[NH2:1]>>C=CC(/C=[CH:2]\N)=[NH:1].[SH2:3]
broken N1-H4, C2-S3; formed S3-H4
Ea = 24.3 ± 0.6 kcal/mol, ΔE 9.4 ± 0.6 kcal/mol

C=C/C(N)=C/C([NH2:1])[SH:2]>>C=C/C(N)=C/C([NH3+:1])[S-:2]
broken S2-H3; formed N1-H3
Ea = 31.8 ± 0.6 kcal/mol, ΔE 18.6 ± 0.6 kcal/mol

N/C(C=[CH2:1])=[CH:2]\C(N)[SH:3]>>N/C(=C/[CH3:1])[C@@H:2]1[C@@H](N)[S:3]1
broken S3-H4; formed C1-H4, C2-S3
Ea = 51.5 ± 0.6 kcal/mol, ΔE -2.6 ± 0.6 kcal/mol

C=C/[C:1](N)=[CH:2]/C(N)[SH:3]>>C=C[C@@H:1](N)[C@@H:2]1[C@@H](N)[S:3]1
broken S3-H4; formed C1-H4, C2-S3
Ea = 63.7 ± 0.6 kcal/mol, ΔE 3.6 ± 0.6 kcal/mol

NC(S)/[CH:4]=C(/[CH:2]=[CH2:1])[NH2:3]>>N[C@@H](S)[C@@H:4]1C(=[NH:3])[C@@H:2]1[CH3:1]
broken N3-H5; formed C1-H5, C2-C4
Ea = 71.5 ± 2.1 kcal/mol, ΔE 22.6 ± 0.6 kcal/mol

SCC1=CCCC(=[O:4])[CH:3]1[CH2:2][NH2:1]>>SCC1=CCCC([OH:4])=[CH:3]1.[NH:1]=[CH2:2]
broken N1-H5, C2-C3; formed O4-H5
Ea = 41.7 ± 0.8 kcal/mol, ΔE 31.6 ± 0.8 kcal/mol

NCC1C(C[SH:3])=CCC[C:1]1=[O:2]>>NC[C@@H]1C2=CCC[C@@:1]1([OH:2])[S:3]C2
broken S3-H4; formed C1-S3, O2-H4
Ea = 58.0 ± 0.8 kcal/mol, ΔE 24.6 ± 0.8 kcal/mol

NCC1C(C[SH:3])=CC[CH2:2][C:1]1=O>>NCC1/C(=C\C[CH3:2])C[S:3][C:1]1=O
broken C1-C2, S3-H4; formed C1-S3, C2-H4
Ea = 88.9 ± 0.8 kcal/mol, ΔE -4.4 ± 0.8 kcal/mol

NC[CH:1]1C(CS)=CC[CH2:3][C:2]1=O>>NC[CH2:1]/C(=C\C[CH:3]=[C:2]=O)CS
broken C1-C2, C3-H4; formed C1-H4
Ea = 91.1 ± 0.8 kcal/mol, ΔE 28.1 ± 0.8 kcal/mol

O=C1CCC=C(CS)[CH:3]1[CH2:2][NH2:1]>>O=C1CCC=C(CS)[CH2:3]1.[NH:1]=[CH2:2]
broken N1-H4, C2-C3; formed C3-H4
Ea = 95.9 ± 0.8 kcal/mol, ΔE 22.6 ± 0.8 kcal/mol

C[SH:3].FC/[CH:1]=[CH:2]/CCl>>C[S:3][CH:1](CF)[CH2:2]CCl
broken S3-H4; formed C1-S3, C2-H4
Ea = 46.2 ± 0.6 kcal/mol, ΔE -25.4 ± 0.6 kcal/mol

C[SH:3].FC/[CH:1]=[CH:2]/CCl>>C[S:3][CH:2](CCl)[CH2:1]CF
broken S3-H4; formed C1-H4, C2-S3
Ea = 52.3 ± 0.6 kcal/mol, ΔE -24.3 ± 0.6 kcal/mol

CC1=C(C)[CH2:1][CH:2]([Br:3])C1>>CC1=C(C)[CH:1]=[CH:2]C1.[BrH:3]
broken C1-H4, C2-Br3; formed Br3-H4
Ea = 50.8 ± 0.6 kcal/mol, ΔE 18.1 ± 0.6 kcal/mol

CC1=C(C)[CH2:1][CH:2]([Br:3])C1>>CC1=C(C)[CH:1]([Br:3])[CH2:2]C1
broken C1-H4, C2-Br3; formed C1-Br3, C2-H4
Ea = 60.1 ± 0.6 kcal/mol, ΔE -2.4 ± 0.6 kcal/mol

CC1=C(C)[CH2:2]C(Br)[CH2:1]1>>CC1=[CH:1]C(Br)[CH:2]=C1C.[H:3][H:4]
broken C1-H3, C2-H4; formed H3-H4
Ea = 69.1 ± 0.6 kcal/mol, ΔE 33.3 ± 0.6 kcal/mol

C[C:1]1=[C:2](C)[CH2:3][CH:4]([Br:5])C1>>C[C@:1]1([Br:5])C[CH:4]=[CH:3][C@H:2]1C
broken C3-H6, C4-Br5; formed C1-Br5, C2-H6
Ea = 72.5 ± 0.6 kcal/mol, ΔE 3.9 ± 0.6 kcal/mol

C[N+](=[CH2:4])[O-:5].ClC/[CH:1]=C/[CH2:2][Cl:3]>>CN([CH2:4][Cl:3])[O:5][CH:1](C=[CH2:2])CCl
broken C2-Cl3; formed C1-O5, Cl3-C4
Ea = 24.0 ± 0.7 kcal/mol, ΔE -13.2 ± 0.7 kcal/mol

C/[CH:1]=C/[CH2:2]Cl.CO[CH:4]=[CH2:3]>>CO[C@H:4]([C@H:1](C)/C=[CH:2]/Cl)[CH3:3]
broken C2-H5; formed C1-C4, H5-C3
Ea = 38.8 ± 0.7 kcal/mol, ΔE -21.4 ± 0.6 kcal/mol

CO[CH:4]=[CH2:3].ClC/[CH:1]=C/[CH3:2]>>CO[CH2:4][CH2:3][CH:1](C=[CH2:2])CCl
broken C2-H5; formed C1-C3, H5-C4
Ea = 40.2 ± 0.6 kcal/mol, ΔE -19.2 ± 0.6 kcal/mol

C/[CH:1]=C/[CH2:2]Cl.CO[CH:4]=[CH2:3]>>CO[C@@H:4]([C@H:1](C)/C=[CH:2]/Cl)[CH3:3]
broken C2-H5; formed C1-C4, H5-C3
Ea = 40.3 ± 0.6 kcal/mol, ΔE -21.2 ± 0.6 kcal/mol

CO[CH:4]=[CH2:3].ClC/[CH:1]=C/[CH3:2]>>CO[C@H:4]([C@@H:1](C=[CH2:2])CCl)[CH3:3]
broken C2-H5; formed C1-C4, H5-C3
Ea = 40.6 ± 0.6 kcal/mol, ΔE -20.4 ± 0.6 kcal/mol

CCN/[N:3]=[CH:4]/O.N[NH:2]C(F)=[CH2:1]>>CCN[N:3]([CH2:1]/C(F)=[N:2]/N)[CH2:4]O
broken N2-H5; formed C1-N3, H5-C4
Ea = 44.1 ± 0.8 kcal/mol, ΔE -16.2 ± 0.8 kcal/mol

CCN/[N:3]=C/[OH:4].NN[C:2](F)=[CH2:1]>>CCN[N:3](C=[O:4])[CH2:1][CH:2](F)NN
broken O4-H5; formed C1-N3, C2-H5
Ea = 50.4 ± 0.8 kcal/mol, ΔE -27.7 ± 0.8 kcal/mol

CC(O)NC([NH:1]C)=[O:2]>>CC(O)N/C(=[N:1]\C)[OH:2]
broken N1-H3; formed O2-H3
Ea = 47.1 ± 0.6 kcal/mol, ΔE 17.6 ± 0.6 kcal/mol

CNC(=[O:1])[NH:2]C(C)O>>CN/C([OH:1])=[N:2]\C(C)O
broken N2-H3; formed O1-H3
Ea = 50.1 ± 0.6 kcal/mol, ΔE 16.9 ± 0.6 kcal/mol

CC(O)[NH:2]C(=O)[NH:1]C>>CC(O)/[N:2]=C(\[O-])[NH2+:1]C
broken N2-H3; formed N1-H3
Ea = 50.2 ± 0.6 kcal/mol, ΔE 32.1 ± 0.6 kcal/mol

CC(O)[NH:2]C(=O)[NH:1]C>>CC(O)[NH2+:2]/C([O-])=[N:1]/C
broken N1-H3; formed N2-H3
Ea = 52.3 ± 0.6 kcal/mol, ΔE 29.7 ± 0.6 kcal/mol

CNC(=O)[NH:1][CH:2](C)[OH:3]>>CNC(=O)/[N:1]=[CH:2]/C.[OH2:3]
broken N1-H4, C2-O3; formed O3-H4
Ea = 54.4 ± 0.6 kcal/mol, ΔE 17.5 ± 0.6 kcal/mol

CC[C@@H](C)[C@@H:1](NN)[Br:2]>>CCC(C)/[CH:1]=[NH+]\N.[Br-:2]
broken C1-Br2
Ea = 17.6 ± 0.6 kcal/mol, ΔE 5.9 ± 0.6 kcal/mol

CC[C@@H](C)[C@@H:1](N[NH2:3])[Br:2]>>CCC(C)[C:1]N[NH2:3].[BrH:2]
broken C1-Br2, C1-H4, N3-H5; formed Br2-H5, N3-H4
Ea = 67.1 ± 0.6 kcal/mol, ΔE 60.3 ± 0.6 kcal/mol

CO[CH:4]=[CH2:3].Cl[CH2:2]C=[CH2:1]>>CO[CH2:4][CH2:3][CH2:1]/C=[CH:2]/Cl
broken C2-H5; formed C1-C3, H5-C4
Ea = 37.7 ± 0.6 kcal/mol, ΔE -21.5 ± 0.6 kcal/mol

CO[CH:4]=[CH2:3].Cl[CH2:2]C=[CH2:1]>>CO[CH:4]([CH2:1]/C=[CH:2]\Cl)[CH3:3]
broken C2-H5; formed C1-C4, H5-C3
Ea = 38.0 ± 0.6 kcal/mol, ΔE -23.8 ± 0.6 kcal/mol

CO[CH:4]=[CH2:3].Cl[CH2:2]C=[CH2:1]>>CO[CH:4]([CH2:1]/C=[CH:2]/Cl)[CH3:3]
broken C2-H5; formed C1-C4, H5-C3
Ea = 38.2 ± 0.6 kcal/mol, ΔE -23.4 ± 0.6 kcal/mol

CO[CH:4]=[CH2:3].Cl[CH2:1]C=[CH2:2]>>CO[CH2:4][CH2:3][CH2:2]/C=[CH:1]\Cl
broken C1-H5; formed C2-C3, H5-C4
Ea = 38.4 ± 0.6 kcal/mol, ΔE -21.4 ± 0.6 kcal/mol

C=[CH:3][O:4]C.ClC[CH:2]=[CH2:1]>>C=[CH:3][CH:2](CCl)[CH2:1][O:4]C
broken C3-O4; formed C1-O4, C2-C3
Ea = 64.0 ± 0.6 kcal/mol, ΔE -19.9 ± 0.6 kcal/mol

C=[CH:3][O:4]C.ClC[CH:1]=[CH2:2]>>C=[CH:3][CH2:2][CH:1](CCl)[O:4]C
broken C3-O4; formed C1-O4, C2-C3
Ea = 64.5 ± 0.6 kcal/mol, ΔE -22.1 ± 0.6 kcal/mol

C(=[O:3])[OH:4].ClC/C=C\[c:1]1occ[cH:2]1>>ClC/C=C\[C:1]1([O:3]C=[O:4])OC=C[CH2:2]1
broken O4-H5; formed C1-O3, C2-H5
Ea = 37.3 ± 0.8 kcal/mol, ΔE 5.0 ± 0.8 kcal/mol

C(=[O:3])[OH:4].ClC/[CH:2]=[CH:1]\c1ccco1>>ClC[CH:2]([CH2:1]c1ccco1)[O:3]C=[O:4]
broken O4-H5; formed C1-H5, C2-O3
Ea = 38.1 ± 0.8 kcal/mol, ΔE -15.2 ± 0.8 kcal/mol

C(=[O:3])[OH:4].ClC/C=C\c1c[cH:1][cH:2]o1>>ClC/C=C\C1=C[CH2:1][CH:2]([O:3]C=[O:4])O1
broken O4-H5; formed C1-H5, C2-O3
Ea = 38.1 ± 0.8 kcal/mol, ΔE -1.7 ± 0.8 kcal/mol

C=C(CC)C[CH:1]([NH:2]C)[O:3]C>>C=C(CC)C/[CH:1]=[N:2]\C.C[OH:3]
broken C1-O3, N2-H4; formed O3-H4
Ea = 52.1 ± 0.7 kcal/mol, ΔE 16.5 ± 0.7 kcal/mol

C=C(CC)C[CH:1]([NH:2]C)[O:3]C>>C=C(CC)C/[CH:1]=[N:2]/C.C[OH:3]
broken C1-O3, N2-H4; formed O3-H4
Ea = 53.7 ± 0.8 kcal/mol, ΔE 13.6 ± 0.7 kcal/mol

C=C(CC)C[CH:1](OC)[NH:2][CH3:3]>>C=C(CC)C[C:1](OC)=[NH:2].[CH4:3]
broken C1-H4, N2-C3; formed C3-H4
Ea = 93.6 ± 2.1 kcal/mol, ΔE -5.6 ± 0.7 kcal/mol